[1,5] shift of a group, calculated barrier and reaction energy (gas phase, no zero-point energy; closed-shell steps only; from a machine-learned potential)

barrier, reaction energy in kcal/mol
O/C=C\C1(O)C=NC=CC1 → O/C=C\C1C=NC=C(O)C1: 52.1 ± 0.7, +0.8 ± 0.7
COB(C#N)C1(C)C=CN=N1 → COB(C#N)c1ccnn1C: 41.3 ± 0.8, -28.8 ± 0.8
O/C=C\C1(O)C=NC=CC1 → O/C=C\C1=CN=CC(O)C1: 59.8 ± 0.7, +0.5 ± 0.7
c1csc(C2CO2)c1 → C1=CC2COC=C1S2: 100.4 ± 0.6, +48.9 ± 0.6
FC(F)(F)c1ccc(C2CO2)cc1 → FC(F)(F)C12C=CC(=CCO1)C=C2: 93.5 ± 0.9, +62.9 ± 0.9
COB(C#N)C1(C)C=CN=N1 → COB(C#N)C1C=NN=C1C: 12.4 ± 0.8, -7.7 ± 0.8
N#Cc1ccc(C2CO2)cc1 → N#CC12C=CC(=COC1)C=C2: 98.9 ± 2.1, +65.7 ± 0.8
FC(F)(F)c1ccc(C2CO2)cc1 → FC(F)(F)C12C=CC(=COC1)C=C2: 99.7 ± 0.9, +62.0 ± 0.9
COB(C#N)C1(C)C=CN=N1 → COB(C#N)n1nccc1C: 2.8 ± 0.8, -45.6 ± 0.8
c1cc(C2CO2)ccn1 → C1=CN2C=CC1=COC2: 108.4 ± 0.7, +71.9 ± 0.6
CC#C/C(C)=C1/CC1C → CC(C)=C=C(C)C1=CC1: 93.9 ± 0.4, +14.4 ± 0.4
COB(C#N)C1(C)C=CN=N1 → COB(C#N)C1=NN=CC1C: 40.5 ± 0.8, -4.4 ± 0.8